[R]CC(=O)O with hydrogen sulfide (addition): computed barriers for 11 substituents R (gas phase, electronic energies; relative to separate molecules; lowest routes found; from a machine-learned potential, ±0.6 kcal/mol)

R = 2-hydroxyethyl: O=C(O)CCCO.S → OCCCC(O)(O)S

| R | barrier (kcal/mol) | reaction energy (kcal/mol) |
|---|---|---|
| difluoromethyl | 43 | 6 |
| 2-hydroxyethyl | 43 | 9 |
| acetoxy | 38 | 3 |
| trifluoromethoxy | 41 | 3 |
| methylthio | 41 | 6 |
| dimethylphosphino | 41 | 5 |
| cyclobutyl | 41 | 7 |
| fluoro | 41 | 3 |
| H | 39 | 7 |
| fluoromethyl | 40 | 7 |
| 2-furyl | 40 | 4 |